Isomers by computed energy, kcal/mol (gas phase, no zero-point energy; best shapes found)

isomer,energy
S=CC(S)[SiH2]S,0.0
S[C@H]1S[SiH2][C@H]1S,0.9 ± 0.4
S=CS[SiH2]CS,2.0 ± 0.4
S=C[SiH2]SCS,9.7 ± 0.4

isomer,energy
C/C=C(N)\C=C/N,0.0
CCN=C=CCN,19.2 ± 0.5
CC1N/C1=C\CN,31.4 ± 0.5
C[C@H]1[C@H]2[C@@H](CN)N21,35.0 ± 0.5
CC1N/C1=[C-]\C[NH3+],98.7 ± 0.5

isomer,energy
C=C1OCC(OCF)N1C=S,0.0
C=C(/N=C/SCF)OCC=O,15.3 ± 0.8
C=C(/N=C\S)O/C=C/OCF,29.5 ± 0.8
C#CN(C=S)C(CO)OCF,35.2 ± 0.8
C#COCC(/N=C/S)OCF,47.7 ± 0.8

isomer,energy
NOCC(=O)C(=O)Cl,0.0
NO/C=C(/O)C(=O)Cl,3.5 ± 0.6
O=C(Cl)C1(O)CON1,8.3 ± 0.6

isomer,energy
C=C/C(N)=C\P,0.0
N=C1CCC1P,5.0 ± 0.4
NC1=CCC1P,9.0 ± 0.4
N=C=CCCP,10.7 ± 0.4
N[C@]12CC[C@H]1P2,11.2 ± 0.4

isomer,energy
O=C=C1C(=O)CC1C=O,0.0
O=C=C1OC=CCC1=O,2.3 ± 0.4
C=CC1OC(=C=O)C1=O,29.5 ± 0.4
O=C=C/C=C\OC=C=O,31.4 ± 0.4

isomer,energy
CCSC(C)(C)CCC#N,0.0
CCSC(C)(C)CC=C=N,26.5 ± 0.7
CCSC(C)(C)CC#CN,37.7 ± 0.7

isomer,energy
B/C=C1/BN(C)CC1=C,0.0
B=CC1=C(C)CN(C)B1,10.2 ± 0.6
BCC12C=C1BN(C)C2,46.7 ± 0.6

isomer,energy
C=C=C=CC[SiH2]O,0.0
C=CC(=O)C1C[SiH2]1,12.4 ± 0.5
C=C[C@]1(O)[C@@H]2C[Si@@H]21,28.9 ± 0.5
C=C=C(O)C1C[SiH2]1,42.0 ± 0.5

isomer,energy
C=C1N=C(C)C1(F)F,0.0
C=C1NC(=C)C1(F)F,4.2 ± 0.6
C#CC(F)(F)C(C)=N,10.0 ± 0.6
C=C1N2CC2C1(F)F,19.1 ± 0.6
CC1=C(F)C(CF)=N1,40.0 ± 0.6